Computed activation energies (gas phase, electronic energies; relative to separate molecules)

[CH:1]#[CH:2].[O+](=[O:3])[O-:4] → O1[O:3][CH:1]=[CH:2][O:4]1 ([3+2] cycloaddition): formed C1–O3, C2–O4; Ea = 8 ± 1 kcal/mol

FC(F)(F)c1ccc([C:2]#[CH:1])cc1.[O+](=[O:3])[O-:4] → FC(F)(F)c1ccc([C:2]2=[CH:1][O:3]O[O:4]2)cc1 ([3+2] cycloaddition): formed C1–O3, C2–O4; Ea = 9 ± 1 kcal/mol

C#Cc1ccc(C(F)(F)F)c[cH:1]1.[O+](=[O:2])[O-:3] → C#Cc1ccc(C(F)(F)F)c[c:1]1[O:2]O[OH:3] (addition): broken C1–H4; formed C1–O2, H4–O3; Ea = 36 ± 2 kcal/mol